Lowest calculated barriers found (electronic energies, gas phase; products apart; closed-shell steps only; from a machine-learned potential)

CCC/C(C)=C(C)\C=C\P
→ CCC/C(C)=C(/C)C1CP1: ΔE = 0.00 ± 0.03 eV, Ea = 1.99 ± 0.09 eV

---

C=C=C(O)CSC
→ C=CC(=C)O.C=S: ΔE = 0.38 ± 0.02 eV, Ea = 1.59 ± 0.02 eV
→ C#CC(=C)O.CS: ΔE = 0.92 ± 0.02 eV, Ea = 2.73 ± 0.09 eV
→ CC1=C(O)CSC1: ΔE = -1.59 ± 0.02 eV, Ea = 3.48 ± 0.02 eV
→ C=C=C=O.CSC: ΔE = 0.84 ± 0.02 eV, Ea = 3.99 ± 0.02 eV

---

C/C=C(\C)CNCOC
→ C=C(C)CC.COC=N: ΔE = 0.11 ± 0.03 eV, Ea = 2.42 ± 0.03 eV
→ C=NC/C(C)=C/C.CO: ΔE = 0.72 ± 0.03 eV, Ea = 2.65 ± 0.03 eV
→ C=CC(=C)C.COCN: ΔE = 0.65 ± 0.03 eV, Ea = 3.58 ± 0.03 eV
→ C.C/C=C(\C)CNC=O: ΔE = -0.80 ± 0.03 eV, Ea = 3.90 ± 0.09 eV
→ CC(C)=C(C)CNCO: ΔE = -0.44 ± 0.03 eV, Ea = 4.82 ± 0.03 eV

---

O=C[C@@](S)(Cl)[C@@]1(Br)OCS1
→ O[C@H]1S[C@]1(Cl)[C@@]1(Br)OCS1: ΔE = 0.13 ± 0.03 eV, Ea = 1.47 ± 0.03 eV
→ C=S.O=CC(S)(Cl)C(=O)Br: ΔE = 0.26 ± 0.03 eV, Ea = 1.86 ± 0.03 eV
→ C=O.O=CC(S)(Cl)C(=S)Br: ΔE = 0.55 ± 0.03 eV, Ea = 1.94 ± 0.03 eV
→ O=C[C@]1(S)SCO[C@@]1(Cl)Br: ΔE = -0.65 ± 0.03 eV, Ea = 2.09 ± 0.03 eV
→ Cl.O=CC(=S)C1(Br)OCS1: ΔE = 0.57 ± 0.03 eV, Ea = 2.10 ± 0.03 eV